Isomers by computed energy, kJ/mol (gas phase, electronic energies; best shapes found)

CC(C)CCBF  0
BCC(C)CCF  219 ± 2
BC(F)CC(C)C  231 ± 2

O=C=CCC1CC1  0
O=C1CC1C1CC1  82 ± 1
C=CCC1(O)C=C1  135 ± 1
OC1=CC1C1CC1  170 ± 1
O[C]/C=C\C1CC1  186 ± 1

CC1=CC1C(=O)O  0
C/C=C/C1OC1=O  2 ± 1
C=C=CC=C(O)O  28 ± 1
CC1=CC1=C(O)O  171 ± 1

C=C/C=C\C=C\C(F)(F)F  0
FC(F)(F)/C=C1/C[C@@H]2C[C@H]12  73 ± 3
C=CCC1=CC1C(F)(F)F  140 ± 3
C[C@@H]1C[C@@]12C=C2C(F)(F)F  230 ± 3

NC[C@@H]1NC=C[C@H](S)N1  0
NC[C@@H]1NC[C@@H]2S[C@@H]2N1  7 ± 3
N=CCC(S)/N=C/CN  46 ± 3
N/C=C\C(S)/N=C/CN  52 ± 3
NC[C@@H]1NC=C[C@H]([S-])[NH2+]1  85 ± 3

CNC(=P)C(C)=O  0
C/[NH+]=C(\C)C([O-])=P  70 ± 2
CNC1(C)PC1=O  112 ± 2